Computed activation energies (gas phase, no zero-point energy; relative to separate molecules; closed-shell steps only; from a machine-learned potential)

Start: CCNC(N)O.S=C1CBNC1
- CCNC(N)OB1CC(=S)CN1.[H][H]: barrier 36 ± 1 kcal/mol
- CBNCC(=S)OC(N)NCC: barrier 73 ± 1 kcal/mol


Start: C/C(N)=N\O.OCC(Cl)=C=S
- CC(=N)N(O)C(Cl)(C=S)CO: barrier 35 ± 2 kcal/mol  (addition)
- C[C@](N)(N=O)[C@@](Cl)(C=S)CO: barrier 39 ± 1 kcal/mol  (addition)


Start: ClC1(Cl)N2CN21.S=C(S)C1=CC1
- SC(S)=C1CC1C1N2N1C2(Cl)Cl: barrier 43 ± 1 kcal/mol  (addition)


Start: CC(=N)C(N)(S)OC(C)=S
- CC(=N)C(N)=S.CC(=O)S: barrier 9 ± 1 kcal/mol
- CC(=N)C(=N)OC(C)=S.S: barrier 44 ± 1 kcal/mol  (loss of hydrogen sulfide)
- C=C1NS[C@H](C)O[C@]1(N)S: barrier 64 ± 1 kcal/mol


Start: C#CN(C)C(C)(N)OC
- C=C=NC.COC(C)=N: barrier 29 ± 1 kcal/mol
- C#CN(C)C(C)=N.CO: barrier 44 ± 1 kcal/mol  (loss of methanol)
- C=C(N)OC.C=C=NC: barrier 49 ± 1 kcal/mol


Start: C/C=C(\C)C(O)NNC
- C/C=C(C)/C=N/NC.O: barrier 55 ± 1 kcal/mol  (loss of water)
- C=C/C(C)=C/O.CNN: barrier 61 ± 1 kcal/mol
- C/C=C(\C)C=O.CNN: barrier 70 ± 1 kcal/mol
- C=C/C(C)=C\NNC.O: barrier 71 ± 1 kcal/mol  (loss of water)